Computed activation energies (gas phase, electronic energies; relative to separate molecules; ±0.8 kcal/mol)

Reactions of C=C(Cl)CN.CC1NN=C1F

| product | barrier (kcal/mol) |
|---|---|
| C=C(Cl)CNC1=NNC1C.F | 25 |
| C[C@H]1N=N[C@]1(F)[C@](C)(Cl)CN | 33 |
| C=C(Cl)CN[C@]1(F)NN[C@H]1C | 41 |
| CC1=C(F)N(CC(Cl)CN)N1 | 44 |